O=CCc1ccco1 with 7 partners: lowest calculated barriers found (electronic energies, gas phase; relative to separate molecules)

| partner | products | barrier (kcal/mol) | reaction energy (kcal/mol) |
|---|---|---|---|
| methylborane | CB[C@@H]1C=CO[C@H]1CC=O | 10.8 ± 0.7 | -16.1 ± 0.7 |
| hydrogen bromide | OC(Br)Cc1ccco1 | 17.5 ± 0.6 | -13.8 ± 0.6 |
| ammonia | NC(O)Cc1ccco1 | 27.9 ± 0.6 | -12.5 ± 0.6 |
| 1-methoxybutadiene | CO[C@@H]1C=CCO[C@H]1Cc1ccco1 | 28.8 ± 0.6 | -21.2 ± 0.6 |
| pyrrole | O=CC[C@@]12C=C[C@@H](O1)[C@@H]1C=CN[C@@H]12 | 33.8 ± 0.9 | 7.8 ± 0.9 |
| formic acid | O=CCC1(OC=O)CC=CO1 | 34.0 ± 0.5 | 0.3 ± 0.4 |
| phenol | O[C@]12C=C[C@H](C=C1)[C@@H](Cc1ccco1)O2 | 34.5 ± 0.6 | 16.6 ± 0.6 |